Easiest reactions found, calculated (gas phase, no zero-point energy; products apart; closed-shell steps only)

Start: C[C@@]12C[C@]1(Cl)CC=N2
  CC1=NCC=C(Cl)C1   barrier 201 ± 2 kJ/mol, reaction energy -51 ± 2 kJ/mol
  CC1=NC=CC(Cl)C1   barrier 212 ± 3 kJ/mol, reaction energy -55 ± 2 kJ/mol
  CC1=NCCC(Cl)=C1   barrier 238 ± 2 kJ/mol, reaction energy -53 ± 2 kJ/mol
  [C-]#[N+][C@]1(C)C[C@@]1(C)Cl   barrier 334 ± 2 kJ/mol, reaction energy 72 ± 2 kJ/mol

* * *

Start: C[C@@]1(F)NCS[Si@H]1O
  CC1=NCS[SiH]1O.F   barrier 165 ± 2 kJ/mol, reaction energy 26 ± 2 kJ/mol  (loss of hydrogen fluoride)
  CC1=[Si](O)SCN1.F   barrier 201 ± 2 kJ/mol, reaction energy 181 ± 2 kJ/mol  (loss of hydrogen fluoride)
  CC1(F)NC[SH+][SiH]1[O-]   barrier 205 ± 2 kJ/mol, reaction energy 178 ± 2 kJ/mol  ([1,3] hydrogen shift)
  CC(F)NCS[SiH]=O   barrier 317 ± 2 kJ/mol, reaction energy 116 ± 2 kJ/mol

* * *

Start: C/C(=C(/F)Cl)C1(C)CC1
  C=C(CC)/C(C)=C(\F)Cl   barrier 295 ± 9 kJ/mol, reaction energy -27 ± 3 kJ/mol

* * *

Start: C/N=C(/C)[C@@]1(CS)C[C@@H]1C
  CN[C@@]1(C)SC[C@@]12C[C@@H]2C   barrier 167 ± 3 kJ/mol, reaction energy -7 ± 3 kJ/mol
  C=C(NC)[C@@]1(CS)C[C@@H]1C   barrier 262 ± 3 kJ/mol, reaction energy 6 ± 3 kJ/mol  ([1,3] hydrogen shift)
  C=N/C(C)=C(\CS)C(C)C   barrier 282 ± 3 kJ/mol, reaction energy -29 ± 3 kJ/mol